Isomers by computed energy, eV (gas phase, electronic energies; best shapes found; ±0.03 eV)

CC(=O)C(=C=O)CC#N  0.00
CC(=O)OC=C=CC#N  0.95
CC(=O)OC#CCC#N  1.41
C=C(O)OC#CCC#N  2.55